Reactions found by calculation (electronic energies, gas phase; closed-shell steps only; machine-learned potential)

CN/N=C/C1(C)[CH:1]=CS[NH:2]1 → CN/N=C/C1(C)[CH2:1]C=S=[N:2]1 ([1,4] hydrogen shift): broken N2–H3; formed C1–H3; barrier 245 ± 3 kJ/mol; ΔE = 74 ± 3 kJ/mol

CC1(/C=[N:2]/[NH:1]C)NS[CH:4]=[CH:3]1 → C[C@]12[CH-]/[N+:2](=[N:1]\C)[C@H:3]1[CH2:4]SN2 (rearrangement): broken N1–H5; formed N2–C3, C4–H5; barrier 269 ± 3 kJ/mol; ΔE = 70 ± 3 kJ/mol

CC1(/[CH:2]=N/[NH:1]C)C=CSN1 → CC1([CH2:2]/N=[N:1]/C)C=CSN1 ([1,3] hydrogen shift): broken N1–H3; formed C2–H3; barrier 282 ± 3 kJ/mol; ΔE = -2 ± 3 kJ/mol

CN/N=[CH:1]/[C:2]1(C)[CH:3]=C[S:4][NH:5]1 → CN/N=[CH:1]/[CH:3](C=[S:4])[C:2](C)=[NH:5] (rearrangement): broken C1–C2, S4–N5; formed C1–C3; barrier 287 ± 9 kJ/mol; ΔE = 6 ± 3 kJ/mol